Easiest computed reactions found for C/C=C\C#N, by partner (electronic energies, gas phase; relative to separate molecules; closed-shell steps only; ±2 kJ/mol)

| partner | products | barrier (kJ/mol) | reaction energy (kJ/mol) |
|---|---|---|---|
| ozone | C[C@H]1OOO[C@H]1C#N | 28 | -203 |
| 1-methoxybutadiene | C=C[C@H]1[C@@H](C)C=C=N[C@H]1OC | 160 | +90 |
| hydrazine | CC(C=C=N)NN | 182 | +33 |
| phosphine | CC(P)CC#N | 199 | -93 |